[R]CBr with N,N-dimethylvinylamine: computed barriers against R (gas phase, electronic energies; relative to separate molecules; lowest routes found; machine-learned potential, ±0.7 kcal/mol)

R = dimethylphosphino: C=CN(C)C.CP(C)CBr → CN(C)C(Br)CCP(C)C

R,barrier / kcal/mol,reaction energy / kcal/mol
chloro,33.0,-33.2
ethynyl,28.3,-30.9
H,53.8,-28.6
dimethylphosphino,51.2,-26.6
aminomethyl,54.5,-26.2
difluoromethyl,50.8,-30.6
dihydroxyboryl,46.2,-24.5